Computed activation energies (electronic energies, gas phase; relative to separate molecules; closed-shell steps only; ±4 kJ/mol)

reactant: C1NCP([CH3:3])O1.Cl/[CH:1]=[CH:2]/C1CC1
product: Cl[CH2:1][CH:2](C1CC1)[CH2:3]P1CNCO1
bonds: broken C3–H4; formed C1–H4, C2–C3
barrier: 408 kJ/mol